Calculated start, saddle point and product (electronic energies, gas phase; from a machine-learned potential, ±0.7 kcal/mol)

C/N=C/C(C)(Cl)N(C)N → C=N/C=C(\C)N(C)N.Cl (loss of hydrogen chloride)

21
reactant, positions in Å
C -2.574 -0.743 2.139
N -1.587 -1.007 1.111
C -1.041 0.003 0.578
C -0.007 -0.173 -0.505
C 0.361 -1.616 -0.754
Cl -0.919 0.403 -2.067
N 1.118 0.659 -0.265
C 2.220 0.527 -1.209
N 0.716 2.012 -0.098
H -3.540 -1.115 1.801
H -2.305 -1.299 3.036
H -2.665 0.320 2.386
H -1.271 1.031 0.852
H 0.967 -1.978 0.076
H -0.548 -2.205 -0.798
H 0.904 -1.721 -1.688
H 2.610 -0.486 -1.201
H 1.913 0.793 -2.227
H 3.011 1.199 -0.889
H 0.582 2.435 -1.016
H 1.475 2.492 0.366

21
transition state, 35 kcal/mol above the reactant
C -2.860 -0.383 1.348
N -1.664 -0.908 1.015
C -0.665 -0.054 0.901
C 0.464 -0.428 0.150
C 0.830 -1.864 -0.032
Cl -2.718 1.361 -1.002
N 1.173 0.510 -0.454
C 2.461 0.327 -1.081
N 0.746 1.858 -0.389
H -2.987 0.329 0.154
H -3.666 -1.088 1.499
H -2.890 0.527 1.951
H -0.782 0.981 1.208
H 1.711 -2.114 0.559
H -0.008 -2.458 0.322
H 1.026 -2.102 -1.075
H 2.792 -0.695 -0.959
H 2.391 0.565 -2.143
H 3.179 0.997 -0.609
H -0.267 1.854 -0.536
H 1.152 2.317 -1.197

21
product, 16 kcal/mol relative to the reactant
C -2.471 -0.505 2.271
N -1.624 -0.932 1.416
C -0.804 0.017 0.802
C 0.180 -0.374 -0.048
C 0.456 -1.819 -0.334
Cl -2.534 0.910 -2.062
N 0.927 0.538 -0.784
C 2.361 0.311 -0.843
N 0.684 1.912 -0.416
H -1.902 0.288 -1.124
H -3.124 -1.216 2.761
H -2.565 0.551 2.533
H -0.942 1.064 1.050
H 1.357 -2.153 0.179
H -0.375 -2.417 0.024
H 0.590 -1.977 -1.403
H 2.556 -0.715 -1.135
H 2.788 0.966 -1.601
H 2.839 0.518 0.119
H -0.260 2.115 -0.739
H 1.279 2.449 -1.038

Changing bonds at start, saddle and product (Å; atoms numbered as listed): C1-H10 1.09, 1.40, 3.53; C4-Cl6 1.90, 3.83, 3.62; Cl6-H10 4.91, 1.57, 1.29


CC(N)/N=C/CS → CC=N.N=CCS

17
reactant, positions in Å
C 0.332 -1.952 -1.270
C -0.290 -0.593 -1.022
N -1.702 -0.638 -1.337
N -0.068 -0.230 0.380
C 0.628 0.806 0.603
C 0.875 1.281 1.996
S 0.082 2.893 2.278
H 0.164 -2.252 -2.303
H -0.121 -2.689 -0.609
H 1.401 -1.927 -1.070
H 0.167 0.153 -1.682
H -2.159 -1.307 -0.728
H -2.128 0.261 -1.150
H 1.045 1.418 -0.206
H 1.937 1.465 2.159
H 0.523 0.547 2.713
H -1.169 2.463 2.080

17
transition state, 65 kcal/mol above the reactant
C 0.171 -2.080 -2.238
C -0.542 -0.966 -1.567
N -1.474 -1.150 -0.657
N 0.159 0.379 0.358
C 0.901 1.048 1.124
C 0.461 1.560 2.475
S 0.106 3.343 2.412
H -0.173 -2.178 -3.269
H 0.010 -3.024 -1.722
H 1.237 -1.870 -2.270
H -0.413 0.041 -1.925
H -1.548 -2.092 -0.295
H -1.324 -0.384 0.090
H 1.922 1.342 0.838
H 1.259 1.462 3.212
H -0.417 1.016 2.814
H -0.820 3.252 1.451

17
product, 16 kcal/mol relative to the reactant
C -0.320 -2.779 -2.271
C -0.140 -1.594 -1.377
N -0.734 -1.374 -0.273
N 0.990 1.199 0.034
C 1.046 1.978 1.037
C 0.236 1.846 2.292
S -0.765 3.330 2.598
H -0.652 -2.457 -3.258
H -1.048 -3.477 -1.861
H 0.631 -3.293 -2.406
H 0.576 -0.842 -1.701
H -1.382 -2.131 -0.056
H 0.311 0.450 0.202
H 1.720 2.833 0.999
H 0.894 1.778 3.160
H -0.391 0.958 2.258
H -1.454 3.275 1.453

Bond lengths, start to saddle to product (Å; atoms in order): C2-N4 1.47, 2.45, 3.33; N3-H13 1.01, 1.08, 2.16; N4-H13 2.61, 1.69, 1.02


BC1=C=C(C)N(C)OC1F → BC#C/C(C)=N\C.O=CF (retro-[4+2] cycloaddition)

19
reactant, positions in Å
B 2.611 -1.715 -0.393
C 1.379 -0.888 -0.730
C 1.141 0.401 -0.415
C -0.053 0.986 -0.189
C -0.461 2.399 -0.420
N -1.029 0.098 0.269
C -1.490 0.127 1.645
O -0.838 -1.269 -0.059
C 0.053 -1.498 -1.121
F -0.461 -0.966 -2.277
H 2.555 -2.905 -0.453
H 3.622 -1.178 -0.079
H -1.265 2.437 -1.155
H -0.817 2.873 0.494
H 0.393 2.964 -0.786
H -1.719 1.159 1.896
H -0.721 -0.259 2.316
H -2.390 -0.475 1.727
H 0.066 -2.581 -1.216

19
transition state, 13 kcal/mol above the reactant
B 2.430 -1.627 -0.134
C 1.199 -0.767 -0.418
C 0.903 0.473 -0.148
C -0.254 1.190 -0.065
C -0.569 2.402 -0.879
N -1.245 0.525 0.554
C -1.057 -0.089 1.854
O -1.218 -1.213 -0.353
C -0.155 -1.395 -1.074
F -0.266 -0.842 -2.356
H 2.390 -2.794 -0.361
H 3.407 -1.124 0.312
H -1.362 2.147 -1.580
H -0.921 3.215 -0.246
H 0.307 2.730 -1.431
H -1.195 0.707 2.589
H -0.068 -0.531 1.985
H -1.824 -0.841 1.994
H 0.071 -2.458 -1.192

19
product, -49 kcal/mol relative to the reactant
B 2.874 -1.442 -0.217
C 1.748 -0.456 -0.092
C 0.814 0.325 0.012
C -0.297 1.245 0.092
C -0.390 2.243 -1.023
N -1.169 1.226 1.021
C -1.076 0.230 2.071
O -1.860 -1.878 -0.458
C -1.023 -1.893 -1.286
F -1.052 -1.073 -2.349
H 2.692 -2.465 -0.799
H 3.933 -1.206 0.263
H -0.512 1.728 -1.975
H -1.243 2.889 -0.843
H 0.522 2.838 -1.080
H -1.191 0.730 3.030
H -0.144 -0.339 2.069
H -1.910 -0.461 1.955
H -0.141 -2.530 -1.340

Changing bonds at start, saddle and product (Å; atoms numbered as listed): C2-C9 1.51, 1.63, 3.34; N6-O8 1.42, 1.96, 3.51